Computed reactions and their energies (gas phase, electronic energies; machine-learned potential, ±0.6 kcal/mol)

reaction, reaction energy (kcal/mol)
C=C(Br)C1=CCC1CC>>C=C/C(=C/CC)C(=C)Br  -5.1
C=C(Br)C1=CCC1CC>>C/C=C\CC=C=C(C)Br  +9.2
C=C(Br)C1=CCC1CC>>CCC1C=C/C1=C(\C)Br  +0.7